Computed reactant, transition state and product (electronic energies, gas phase; from a machine-learned potential, ±0.6 kcal/mol)

CC(C)CN=C=S.[F-] → CC(C)C/N=C(\F)[S-] (addition)

17
reactant, positions in Å
C -0.308 0.740 -0.701
N -1.728 0.820 -0.512
C -2.863 0.816 -0.240
S -4.437 0.833 0.118
C 0.392 0.247 0.564
C -0.021 -1.191 0.852
C 1.892 0.320 0.305
H -0.042 0.016 -1.511
H 0.031 1.743 -0.965
H 0.120 0.893 1.407
H 0.515 -1.577 1.721
H -1.091 -1.267 1.056
H 0.222 -1.790 -0.028
H 2.105 -0.279 -0.585
H 2.217 1.349 0.133
H 2.446 -0.072 1.159
F 0.906 -1.211 -2.174

17
transition state, 9.4 kcal/mol above the reactant
C -0.160 0.942 -0.598
N -1.570 1.100 -0.331
C -2.505 0.389 -0.625
S -4.012 -0.138 -0.700
C 0.583 0.350 0.597
C -0.023 -0.989 1.002
C 2.049 0.189 0.217
H -0.088 0.255 -1.447
H 0.254 1.928 -0.830
H 0.511 1.050 1.438
H 0.611 -1.489 1.739
H -1.013 -0.853 1.436
H -0.156 -1.614 0.116
H 2.143 -0.521 -0.605
H 2.487 1.137 -0.103
H 2.634 -0.186 1.059
F -1.389 -1.157 -1.765

17
product, -5.9 kcal/mol relative to the reactant
C -0.183 0.843 -0.621
N -1.576 1.033 -0.283
C -2.463 0.255 -0.770
S -4.137 0.203 -0.514
C 0.603 0.291 0.570
C 0.090 -1.088 0.961
C 2.091 0.246 0.247
H -0.030 0.179 -1.478
H 0.241 1.820 -0.881
H 0.436 0.974 1.409
H 0.625 -1.476 1.831
H -0.974 -1.051 1.188
H 0.229 -1.787 0.133
H 2.275 -0.440 -0.583
H 2.465 1.230 -0.046
H 2.675 -0.099 1.100
F -2.008 -0.741 -1.660

Bond lengths, start to saddle to product (Å; atoms in order): C3-F17 4.70, 2.22, 1.41